[1,5] shift of a group, calculated (gas phase, no zero-point energy; closed-shell steps only; ±2 kJ/mol)

barrier in kJ/mol
O=C=C(F)/N=N\C1=CC1>>O=C1CC=C=NN=C1F  51
S=c1cnoo1>>O=N/C=C1\OS1  97
C[C@@H]1/C(=C(\F)C#CCl)[C@H]1Cl>>CC1C=C1C(F)=C=C(Cl)Cl  223
O=C1C=C(Cl)CP1>>C=C(Cl)/C=C1/OP1  239
C[C@@H]1C[C@H](CSN)/C1=N\C=S>>CC1CC=C1/N=C\SCSN  252
CC=C=CN=O>>C#C/C=N\OC  284